Lowest calculated barriers found (gas phase, no zero-point energy; products apart; closed-shell steps only)

reaction, reaction energy, barrier (kcal/mol)
C=CC1C=C1N(C)C>>C=C/C=C\[C]N(C)C  -2.5 ± 0.6  22.8 ± 0.6
C[Si](C)(C)C1=CC1>>CC#C[Si](C)(C)C  -27.1 ± 0.5  40.6 ± 0.5
C[Si](C)(C)C1=CC1>>C[Si](C)(C)C1C=C1  9.5 ± 0.5  64.6 ± 0.5
C[Si](C)(C)C1=CC1>>C1=CC1.C=[Si](C)C  61.0 ± 0.5  91.9 ± 0.6
Nc1ccc(C2C=C2)cc1>>N=C1C=CC(C2C=C2)=CC1  27.6 ± 0.7  83.1 ± 0.7
Nc1ccc(C2C=C2)cc1>>NC1=CCC(=C2C=C2)C=C1  34.6 ± 0.7  100.1 ± 0.8
Nc1ccc(C2C=C2)cc1>>NC1=CC=C=CC1C1C=C1  77.5 ± 0.7  114.5 ± 0.7
CC1=CC1Oc1ccccc1>>CC1=C[C@H]1[C@@H]1C=CC=CC1=O  12.8 ± 0.4  38.0 ± 0.4
CC1=CC1Oc1ccccc1>>CC1(C2C=CC=CC2=O)C=C1  17.1 ± 0.5  41.0 ± 0.4
O=[N+]([O-])C1C=C1F>>O=NOC1(F)C=C1  -8.7 ± 0.5  32.2 ± 0.5
O=[N+]([O-])C1C=C1F>>O=NOC1C=C1F  2.1 ± 0.5  33.8 ± 0.6
O=[N+]([O-])C1C=C1F>>[O-][n+]1cc(F)co1  -36.0 ± 0.5  45.0 ± 2.1
O=[N+]([O-])C1C=C1F>>[O-][n+]1ccc(F)o1  -40.5 ± 0.5  58.4 ± 0.5
CSC1C=C1C(F)F>>C=S.FC(F)C1C=C1  23.9 ± 0.6  40.6 ± 0.6
CSC1C=C1C(F)F>>C=S.FC(F)C1=CC1  27.7 ± 0.6  40.9 ± 0.6
CSC1C=C1C(F)F>>CSC(F)C=C=CF  -9.5 ± 0.6  51.0 ± 0.6
CSC1C=C1C(F)F>>CS.FC(F)=C1C=C1  37.3 ± 0.6  62.5 ± 0.6